Loss of isocyanic acid, calculated (electronic energies, gas phase; products apart; closed-shell steps only)

barrier, reaction energy in kcal/mol
- C[C@]1(F)CC[C@@]1(F)C(N)=O → C[C@]1(F)CC[C@@H]1F.N=C=O: 93.8 ± 0.8, 18.1 ± 0.7
- CCOC(CC)NOC#N → CCOC(=N)CC.N=C=O: 20.8 ± 0.7, -60.6 ± 0.7
- CC(C)(/C=C/N)C(=N)O → CC(C)=CCN.N=C=O: 52.9 ± 0.6, 9.2 ± 0.6
- CC(C)(/C=C/N)C(=N)O → CC(C)/C=C/N.N=C=O: 81.4 ± 0.6, 5.8 ± 0.6
- C=CSC(=O)C(=O)C1NO1 → C=CSC(=O)C=O.N=C=O: 40.6 ± 2.1, -47.9 ± 0.7
- N=C(O)N=S → N=C=O.N=S: 38.1 ± 2.0, 0.9 ± 2.0